Lowest calculated barriers found (gas phase, electronic energies; from a machine-learned potential, ±0.5 kcal/mol)

Reactant: CC#C/C=N\CF
Product: CC=C=C/N=C/F
Barrier: 45.3 kcal/mol
Reaction energy: -1.5 kcal/mol

Reactant: CC#C/C=N\CF
Product: CC=C=C/N=C\F
Barrier: 49.0 kcal/mol
Reaction energy: -3.1 kcal/mol

Reactant: CC#C/C=N\CF
Product: C=NC=C=C(C)F
Barrier: 58.7 kcal/mol
Reaction energy: 6.6 kcal/mol

Reactant: CC#C/C=N\CF
Product: C=NC(F)C#CC
Barrier: 65.5 kcal/mol
Reaction energy: 4.1 kcal/mol

Reactant: CC#C/C=N\CF
Product: C=C=C=CNCF
Barrier: 79.4 kcal/mol
Reaction energy: 9.1 kcal/mol